Calculated reactions, lowest barriers found (electronic energies, gas phase; reactants and products apart; closed-shell steps only)

From CC1=N[C@@H]1[C@@H](C)Cl
1. C=CC1N=C1C.Cl; barrier 46.7 ± 0.5 kcal/mol   reaction energy 20.2 ± 0.5 kcal/mol
2. CC#[N+][CH-]C(C)Cl; barrier 55.4 ± 0.5 kcal/mol   reaction energy 14.7 ± 0.5 kcal/mol
3. CC1=NC1CCCl; barrier 69.0 ± 0.5 kcal/mol   reaction energy 1.9 ± 0.5 kcal/mol
4. C=CCl.CC1=CN1; barrier 76.7 ± 0.5 kcal/mol   reaction energy 65.2 ± 0.5 kcal/mol
5. C[C@@H](Cl)[C@@H]1CC1=N; barrier 81.2 ± 2.1 kcal/mol   reaction energy 2.4 ± 0.5 kcal/mol

From CC(=S)CC#N.CCCSCS
1. CC#N.CC(=S)CCCSCS; barrier 85.4 ± 0.8 kcal/mol   reaction energy -3.2 ± 0.8 kcal/mol

From CC(=C=NC(C)(S)CN)ON
1. CC(=S)CN.CC(C#N)ON; barrier 21.3 ± 0.8 kcal/mol   reaction energy -10.0 ± 0.8 kcal/mol
2. C=C(S)CN.CC(C#N)ON; barrier 40.5 ± 0.8 kcal/mol   reaction energy -7.8 ± 0.8 kcal/mol
3. C/C(=C/N=C(/C)S)ON.C=N; barrier 44.5 ± 0.8 kcal/mol   reaction energy 5.0 ± 0.8 kcal/mol

From CC(C=O)C(=N)S
1. CC(C=O)C(N)=S; barrier 30.0 ± 0.5 kcal/mol   reaction energy -12.6 ± 0.5 kcal/mol
2. C[C@@H]1C(=S)N[C@@H]1O; barrier 36.2 ± 0.5 kcal/mol   reaction energy -1.2 ± 0.5 kcal/mol
3. C[C@@H]1C(=N)S[C@H]1O; barrier 39.3 ± 0.5 kcal/mol   reaction energy -0.7 ± 0.5 kcal/mol
4. C/C(C=O)=C(/N)S; barrier 53.6 ± 0.5 kcal/mol   reaction energy -6.7 ± 0.5 kcal/mol
5. CC(C#N)C=O.S; barrier 56.8 ± 0.5 kcal/mol   reaction energy 7.0 ± 0.5 kcal/mol
6. C/C(=C\O)C(=N)S; barrier 68.0 ± 0.5 kcal/mol   reaction energy 3.4 ± 0.5 kcal/mol
7. C/C(=C/O)C(=N)S; barrier 68.1 ± 0.5 kcal/mol   reaction energy -4.6 ± 0.5 kcal/mol
8. CCC=O.N=C=S; barrier 78.1 ± 0.5 kcal/mol   reaction energy 4.2 ± 0.5 kcal/mol

From CCC(S)C(C)(C)O
1. CCC(S)=C(C)C.O; barrier 71.1 ± 0.6 kcal/mol   reaction energy 13.8 ± 0.6 kcal/mol
2. C=C(C)C(S)CC.O; barrier 71.8 ± 0.6 kcal/mol   reaction energy 15.2 ± 0.6 kcal/mol
3. C/C=C\C(C)(C)O.S; barrier 74.7 ± 0.6 kcal/mol   reaction energy 23.5 ± 0.6 kcal/mol
4. CC(C)O.CCC=S; barrier 76.7 ± 0.6 kcal/mol   reaction energy 25.1 ± 0.6 kcal/mol
5. CC.CC(C)(O)C=S; barrier 85.3 ± 0.6 kcal/mol   reaction energy 20.7 ± 0.6 kcal/mol
6. C.CCC(S)C(C)=O; barrier 87.5 ± 0.6 kcal/mol   reaction energy 7.7 ± 0.6 kcal/mol
7. CC(C)=O.CCCS; barrier 89.9 ± 0.6 kcal/mol   reaction energy 11.5 ± 0.6 kcal/mol
8. CC(CS)C(C)(C)O; barrier 94.1 ± 0.6 kcal/mol   reaction energy 1.2 ± 0.6 kcal/mol

From C#CC(Cl)CCC
1. C#C/C=C/CC.Cl; barrier 55.8 ± 0.5 kcal/mol   reaction energy 13.4 ± 0.5 kcal/mol
2. CCCC=C=CCl; barrier 57.0 ± 0.5 kcal/mol   reaction energy -0.3 ± 0.5 kcal/mol
3. C=C=CCl.C=CC; barrier 59.4 ± 0.5 kcal/mol   reaction energy 25.2 ± 0.5 kcal/mol
4. C=C1CCCC1Cl; barrier 81.6 ± 2.1 kcal/mol   reaction energy -31.4 ± 0.5 kcal/mol

From C=N[C@@H](C)[C@@](C)(O)C(=C)N
1. C=N[C@@H](C)[C@@](C)(O)C(C)=N; barrier 65.9 ± 0.7 kcal/mol   reaction energy -5.9 ± 0.7 kcal/mol
2. [CH-]=C([NH3+])[C@](C)(O)[C@H](C)N=C; barrier 72.4 ± 0.7 kcal/mol   reaction energy 63.5 ± 0.7 kcal/mol

From CCN(CC)C(C)=C=CN
1. CCN(CC)/C(C)=C/C=N; barrier 45.2 ± 0.7 kcal/mol   reaction energy -19.6 ± 0.7 kcal/mol
2. CCN1CCC(N)C=C1C; barrier 109.8 ± 0.7 kcal/mol   reaction energy -32.8 ± 0.7 kcal/mol